Computed reactions and their energies (gas phase, no zero-point energy; products apart; machine-learned potential, ±2 kJ/mol)

**C#CC(=S)C1(C)ON1C**
→ C#CC(/[S+]=N/C)=C(/C)[O-]: reaction energy -112 kJ/mol
→ C#CC(=S)C(=O)N(C)C: reaction energy -229 kJ/mol
→ C#CC(=S)N(C)C(C)=O: reaction energy -274 kJ/mol
→ C/N=C(\C)OC=C=C=S: reaction energy -200 kJ/mol
→ C#CC(=S)C(C)(O)N=C: reaction energy -186 kJ/mol

**SCC1OBCS1**
→ CSC1CSBO1: reaction energy -59 kJ/mol
→ C1SC2CSB1O2.[H][H]: reaction energy 144 kJ/mol
→ OBCS/C=C\S: reaction energy 37 kJ/mol
→ SCC1=[S+]C[BH2-]O1: reaction energy 104 kJ/mol
→ SC1CSCBO1: reaction energy 12 kJ/mol
→ S/C=C/OBCS: reaction energy 91 kJ/mol
→ CB=O.S=CCS: reaction energy 39 kJ/mol